Isomers by computed energy, kJ/mol (gas phase, no zero-point energy; best shapes found)

C[C@@H]1[C@H](C)C=N[C@H]1C < C[C@H]1[C@H]2C[C@@H]1N[C@H]2C < C[C-]1[NH+]=C[C@@H](C)[C@H]1C
0, 99 ± 2, 155 ± 2

C#CC(N)/C(NS)=[N+](/N)[S-] < C#C/C(N)=C(/NS)N(N)S < C#C/C(N)=C(/NS)N([NH3+])[S-]
0, 2 ± 3, 95 ± 3

O=PS/C(=C/O)N=C=S < O=C1C(N=C=S)SP1O < O=C(PO)C(=S)N=C=S < O/P=C(/O)C(=S)N=C=S
0, 1 ± 3, 66 ± 3, 82 ± 3

CS(=O)(=O)/N=C\C=C\c1cccs1 < CS1(=O)=NC/C(=C/c2cccs2)O1 < CS1(=O)=NC2C(O1)C2c1cccs1
0, 104 ± 4, 160 ± 4

CNC1=NOCN1 < C=N/C(=N\O)NC < CN(C)C(=N)N=O < C/N=C(\N=O)NC
0, 50 ± 9, 97 ± 9, 98 ± 9

NC1=COCOC1=O < N=C1COCOC1=O < N/C(C=O)=C/OC=O < NC1=CO[C@@H]2O[C@]12O < N=C1[C@@H]2OCO[C@]12O
0, 19 ± 2, 29 ± 2, 141 ± 2, 253 ± 2

NC(N)CC(O)=C=C=O < N=CCC(N)(O)C#CO < N[C@@H]1C[C@@](O)(C#CO)N1
0, 116 ± 3, 149 ± 3

BrC1NC2=CN=CN=C21 < C=C1NC(Br)/C1=N/C#N < N=C1CN=C=N/C1=C\Br < BrC1NC2=C1N=C=NC2
0, 66 ± 3, 143 ± 3, 264 ± 3

CC(=O)O/C=C\C=N\S < CC(=O)N(S)/C=C\C=O < CC(=O)OC=C=CNS < C[C@]12O[C@H](C=CN1S)O2
0, 16 ± 3, 104 ± 3, 113 ± 3

C/C=N/C(C)=C/Br < CC1=N[C@@H](C)[C@@H]1Br < C=C/N=C(/C)CBr
0, 3 ± 2, 7 ± 2